Calculated reactions and barriers (gas phase, electronic energies; reactants and products apart; closed-shell steps only)

CC(N)C(=[O:1])[NH:2]C[SiH3] → CC(N)/C([OH:1])=[N:2]\C[SiH3] ([1,3] hydrogen shift): broken N2-H3; formed O1-H3; barrier 48.5 ± 0.6 kcal/mol, energy change 15.4 ± 0.6 kcal/mol

CC([NH2:1])[C:2](NC[SiH3])=[O:3] → C[C@@H]1[NH:1][C@:2]1(NC[SiH3])[OH:3] (rearrangement): broken N1-H4; formed N1-C2, O3-H4; barrier 63.0 ± 0.6 kcal/mol, energy change 37.5 ± 0.6 kcal/mol

O=C(NC[SiH3])[CH:2]([CH3:1])[NH2:3] → O=C(NC[SiH3])[CH:2]=[CH2:1].[NH3:3] (loss of ammonia): broken C1-H4, C2-N3; formed N3-H4; barrier 69.2 ± 0.6 kcal/mol, energy change 18.9 ± 0.6 kcal/mol

C[CH:1](N)C(NC[SiH3])=[O:2] → C/[C:1](N)=C(/NC[SiH3])[OH:2] ([1,3] hydrogen shift): broken C1-H3; formed O2-H3; barrier 70.2 ± 0.6 kcal/mol, energy change 27.9 ± 0.6 kcal/mol

C[CH:1](N)[C:2](=O)[NH:3]C[SiH3] → C[CH2:1]N.O=[C:2]=[N:3]C[SiH3] (fragmentation): broken C1-C2, N3-H4; formed C1-H4; barrier 89.7 ± 0.6 kcal/mol, energy change 22.9 ± 0.6 kcal/mol


[BH:1]1[C@@H:2]2[CH2:3][C@H:4]12 → [BH:1]=[CH:4][CH:2]=[CH2:3] (rearrangement): broken B1-C2, C3-C4; barrier 32.8 ± 0.3 kcal/mol, energy change 8.8 ± 0.3 kcal/mol

[C@@H]12[BH:1][C@@H:2]1[CH2:3]2 → C1([BH2:1])[CH:2]=[CH:3]1 (rearrangement): broken B1-C2, C3-H4; formed B1-H4; barrier 56.6 ± 0.3 kcal/mol, energy change 27.2 ± 0.3 kcal/mol

C1[C@H:2]2[BH:1][C@@H:3]12 → C1[CH:2]=[C:3]1[BH2:1] (rearrangement): broken B1-C2, C3-H4; formed B1-H4; barrier 83.8 ± 0.4 kcal/mol, energy change 21.9 ± 0.3 kcal/mol


CC(C(C)[SiH:2](C)[CH3:3])[CH3:1] → C[C@@H]1[C@H](C)[CH2:1][Si@H:2]1C.[CH4:3] (loss of methane): broken C1-H4, Si2-C3; formed C1-Si2, C3-H4; barrier 91.6 ± 0.6 kcal/mol, energy change 23.1 ± 0.6 kcal/mol

CC(C)[CH:1](C)[SiH:2](C)[CH3:3] → CC(C)/[C:1](C)=[SiH:2]/C.[CH4:3] (loss of methane): broken C1-H4, Si2-C3; formed C3-H4; barrier 96.0 ± 0.6 kcal/mol, energy change 47.5 ± 0.6 kcal/mol

C[CH:1](C)[CH:2](C)[SiH:3](C)C → C[CH:1](C)[Si:3](C)(C)[CH2:2]C (rearrangement): broken C1-C2, Si3-H4; formed C1-Si3, C2-H4; barrier 106.8 ± 2.1 kcal/mol, energy change -8.1 ± 0.6 kcal/mol

C[SiH](C)[CH:2]([CH:1](C)C)[CH3:3] → C[CH2:1]C.C[SiH](C)[CH:2]=[CH2:3] (fragmentation): broken C1-C2, C3-H4; formed C1-H4; barrier 113.2 ± 0.6 kcal/mol, energy change 22.0 ± 0.6 kcal/mol


[N+](#[CH:3])[O-:4].c1cc(CC2CO2)[cH:1][cH:2]c1 → C1=C[C@@H:2]2[C@H:1](C(C[C@H]3CO3)=C1)[O:4]N=[CH:3]2 (cycloaddition): formed C1-O4, C2-C3; barrier 20.6 ± 0.9 kcal/mol, energy change -12.1 ± 0.9 kcal/mol


[SiH4:3].c1ccc([CH:2]2C[O:1]2)cc1 → c1ccc([CH2:2]C[O:1][SiH3:3])cc1 (two become one): broken O1-C2, Si3-H4; formed O1-Si3, C2-H4; barrier 46.9 ± 0.7 kcal/mol, energy change -63.0 ± 0.7 kcal/mol

[SiH4:3].c1c[cH:2]cc(C2CO2)[cH:1]1 → C1=C[CH2:2]C=C([C@@H]2CO2)[C@H:1]1[SiH3:3] (addition): broken Si3-H4; formed C1-Si3, C2-H4; barrier 48.3 ± 0.7 kcal/mol, energy change 4.3 ± 0.7 kcal/mol

[SiH4:3].c1c[cH:2]cc[c:1]1C1CO1 → C1=C[CH2:2]C=C[C:1]1(C1CO1)[SiH3:3] (addition): broken Si3-H4; formed C1-Si3, C2-H4; barrier 49.3 ± 0.7 kcal/mol, energy change 6.7 ± 0.7 kcal/mol

[SiH4:3].c1ccc(C2[CH2:1][O:2]2)cc1 → c1ccc(C([CH3:1])[O:2][SiH3:3])cc1 (two become one): broken C1-O2, Si3-H4; formed C1-H4, O2-Si3; barrier 60.6 ± 0.7 kcal/mol, energy change -65.1 ± 0.7 kcal/mol


CC[C@H:3]1[C@H:1]([SiH3:4])[O:2]1 → CC/[CH:3]=[CH:1]\[O:2][SiH3:4] (rearrangement): broken C1-Si4, O2-C3; formed O2-Si4; barrier 52.6 ± 2.0 kcal/mol, energy change -35.6 ± 0.4 kcal/mol

C[CH2:3][C@H:2]1[C@H]([SiH3])[O:1]1 → C/[CH:3]=[CH:2]\C([SiH3])[OH:1] (rearrangement): broken O1-C2, C3-H4; formed O1-H4; barrier 63.7 ± 0.4 kcal/mol, energy change -7.6 ± 0.4 kcal/mol


C/C=C/N=O.C1CC12C(=[O:1])[NH:2]2 → C/C=C/N=O.C1CC12C([OH:1])=[N:2]2 (hydrogen shift, carried by another molecule): broken N2-H3; formed O1-H3; barrier 32.9 ± 0.8 kcal/mol, energy change 10.4 ± 0.8 kcal/mol

C1CC12N[C:4]2=[O:3].O=N/[CH:2]=C/[CH3:1] → O=N[C@@H:2](C=[CH2:1])[C@@:4]1([OH:3])NC12CC2 (addition): broken C1-H5; formed C2-C4, H5-O3; barrier 35.0 ± 0.8 kcal/mol, energy change -11.6 ± 0.8 kcal/mol


C[NH:3]SS.O=[C:1](CCF)[SH:2] → C[N:3](SS)[C:1](=O)CCF.[SH2:2] (exchange): broken C1-S2, N3-H4; formed C1-N3, S2-H4; barrier 31.5 ± 0.7 kcal/mol, energy change -7.5 ± 0.7 kcal/mol

CNS[SH:3].FCC[C:2](S)=[O:1] → CNS[S:3][C:2](S)(CCF)[OH:1] (addition): broken S3-H4; formed O1-H4, C2-S3; barrier 39.7 ± 0.7 kcal/mol, energy change -4.3 ± 0.7 kcal/mol

C[NH:3]SS.FCC[C:2](S)=[O:1] → C[N:3](SS)[C:2](S)(CCF)[OH:1] (addition): broken N3-H4; formed O1-H4, C2-N3; barrier 43.6 ± 0.7 kcal/mol, energy change -3.3 ± 0.7 kcal/mol